[1,3] shift of a group: 4 computed examples (gas phase, electronic energies; closed-shell steps only; machine-learned potential, ±0.6 kcal/mol)

(barrier; kcal/mol)
CSC(=O)N(S)CO | CS/C(=N\CO)OS | 53
OC(=S)C1=C2CCC1NCO2 | OC(=S)C1=CNCOC12CC2 | 18
N=C1SCNP/C1=C/F | F/C=C1/PNCNC1=S | 43
C=C(CN)C(O)O | NC/C(=C\O)CO | 61